Isomers, calculated energies in eV (electronic energies, gas phase; best shapes found; from a machine-learned potential, ±0.02 eV)

C=NC(C)(C)C(N)=O  0.00
C=NC(C)(C)C(=N)O  0.60
C=N[C@]1(C)C[C@@]1(N)O  1.55

CCC(C=N)CNC  0.00
CC[C@H]1CN(C)[C@H]1N  0.15
C=NCC([CH-][NH3+])CC  2.56

CCC(F)(C=O)CC  0.00
CC[C@H](F)[C@H]1CCO1  0.89
CCO/C=C(/F)CC  0.91

C/C(=C/C(=N)O)SCN  0.00
C[C@@]1(SCN)C(=O)[C@H]1N  1.45
C/C(=C\N[C]O)SCN  1.59
[CH]N/C(O)=C(\C)SCN  2.18
C[C@]1(SCN)[C@@H]2N[C@@]21O  2.71